[SiH3]C1CO1 with 10 partners: lowest computed barriers found (gas phase, electronic energies; reactants and products apart; from a machine-learned potential)

barrier and reaction energy in kJ/mol
N,N-dimethylvinylamine → CN(C)CC[SiH2]C1CO1   165 ± 3   -116 ± 3
ethanol → CCO[SiH2]C1CO1.[H][H]   143 ± 2   -83 ± 2
1,3-butadiene → C/C=C\C[SiH2]C1CO1   126 ± 2   -133 ± 2
hydrazoic acid → N#N.N[SiH2]C1CO1   150 ± 2   -391 ± 2
methyl vinyl ether → CO[C@H]1C[C@@H]1CO[SiH3]   198 ± 9   -213 ± 2
ammonia → N[SiH2]C1CO1.[H][H]   180 ± 2   -33 ± 1
2-methoxybutadiene → C/C=C(\C[SiH2]C1CO1)OC   134 ± 3   -128 ± 3
formaldehyde oxide → COO[SiH2]C1CO1   -7 ± 2   -334 ± 2
ozone → OOO[SiH2]C1CO1   64 ± 2   -334 ± 2
formonitrile oxide → C=NO[SiH2]C1CO1   83 ± 2   -248 ± 2